Isomers by computed energy, kcal/mol (gas phase, electronic energies; best shapes found; ±0.5 kcal/mol)

| isomer | energy |
|---|---|
| CC1=CC([SiH3])CC1 | 0 |
| C=C1CCCC1[SiH3] | 3 |
| C=CC([SiH3])C(=C)C | 19 |
| C=CC1[SiH2]C1(C)C | 28 |

| isomer | energy |
|---|---|
| C=C(C)C(/C=N/N)=C\C | 0 |
| C=CC(/C=N/N)=C(C)C | 3 |
| C=C(C)/C(=C\C)CN=N | 9 |